Calculated reaction energies (gas phase, no zero-point energy; reactants and products apart; closed-shell steps only; machine-learned potential)

Reactant: Cc1ccc(C2=CC2)cc1.NO
Product: Cc1ccc(C2(ON)CC2)cc1
Reaction energy: -1.62 ± 0.04 eV

Reactant: Cc1ccc(C2=CC2)cc1.NO
Product: Cc1ccc([C@@H]2C[C@H]2ON)cc1
Reaction energy: -1.56 ± 0.04 eV

Reactant: CCCC(CCCl)N(C)C
Product: C=CC(CCC)N(C)C.Cl
Reaction energy: 0.84 ± 0.03 eV

Reactant: C1=CCC=C1.COC(=O)C1=CC1
Product: COC(=O)[C@@]12C[C@@H]1[C@@H]1C=C[C@H]2C1
Reaction energy: -2.27 ± 0.02 eV

Reactant: C1=CCC=C1.COC(=O)C1=CC1
Product: CO[C@@]1(C2=CC2)O[C@H]2C=C[C@@H]1C2
Reaction energy: 0.28 ± 0.02 eV

Reactant: C1=CCC=C1.COC(=O)C1=CC1
Product: COC(O)(C1=CC1)C1C=CC=C1
Reaction energy: 0.10 ± 0.02 eV

Reactant: C1=CCC=C1.COC(=O)C1=CC1
Product: COC(=O)C1=C[C@@H]1[C@H]1C=CCC1
Reaction energy: -0.91 ± 0.02 eV

Reactant: C[Si@@H]1N[C@H]1F.NC1=CCSN1
Product: C[Si@]1([C@@H]2CSN[C@H]2N)N[C@H]1F
Reaction energy: -1.30 ± 0.03 eV

Reactant: C[Si@@H]1N[C@H]1F.NC1=CCSN1
Product: C[Si@H]1[C@H](F)N1[C@@H]1CSN[C@H]1N
Reaction energy: -0.78 ± 0.04 eV

Reactant: C1=C(C2CC2)C1.c1ccoc1
Product: C1=C[C@@H]([C@@H]2C=C2C2CC2)CO1
Reaction energy: -0.32 ± 0.02 eV

Reactant: C1=C(C2CC2)C1.c1ccoc1
Product: C1=C[C@@H]([C@H]2C=C2C2CC2)CO1
Reaction energy: -0.29 ± 0.02 eV

Reactant: C1=C(C2CC2)C1.c1ccoc1
Product: C1=CC(C2(C3CC3)C=C2)CO1
Reaction energy: -0.11 ± 0.02 eV

Reactant: CC(C)(C)C1=CC1.CS
Product: CSC1(C(C)(C)C)CC1
Reaction energy: -1.97 ± 0.03 eV

Reactant: C#CC1=CC1.O=[O+][O-]
Product: C#C[C@@]12C[C@@H]1OOO2
Reaction energy: -3.11 ± 0.01 eV

Reactant: C#CC1=CC1.O=[O+][O-]
Product: C1=C(C2=COOO2)C1
Reaction energy: -2.73 ± 0.01 eV

Reactant: CC(=O)O.FCC1=CC1
Product: CC(=O)OC1(CF)CC1
Reaction energy: -1.74 ± 0.03 eV

Reactant: CC(=O)O.FCC1=CC1
Product: CC(=O)O[C@@H]1C[C@H]1CF
Reaction energy: -1.70 ± 0.03 eV

Reactant: CC(=O)O.FCC1=CC1
Product: C=C(O)O[C@@H]1C[C@H]1CF
Reaction energy: -0.62 ± 0.03 eV

Reactant: CC(=O)O.FCC1=CC1
Product: CC(O)(O)C1C/C1=C\F
Reaction energy: -0.69 ± 0.03 eV

Reactant: CC(=O)O.FCC1=CC1
Product: C[C@@H](O)O[C@H]1C=C1CF
Reaction energy: 0.36 ± 0.03 eV

Reactant: CC(=O)O.FCC1=CC1
Product: CC(=O)[C@@]1(CF)C[C@H]1O
Reaction energy: -1.46 ± 0.03 eV

Reactant: CC(=O)O.FCC1=CC1
Product: C[C@@H](O)O[C@H]1C/C1=C\F
Reaction energy: -0.05 ± 0.03 eV

Reactant: C=C1OSCC(C)(C)NC1=O
Product: C=C1OSCC(C)(C)N=C1O
Reaction energy: 0.44 ± 0.03 eV

Reactant: C=C1OSCC(C)(C)NC1=O
Product: C=C(C)CSOC(=C)C(=N)O
Reaction energy: 0.99 ± 0.03 eV

Reactant: C=C1OSCC(C)(C)NC1=O
Product: C[C@@]12CSO[C@@](C)(C1)C(=O)N2
Reaction energy: -0.99 ± 0.03 eV

Reactant: CC1=[PH]2OC12C
Product: CC(=O)C(C)=P
Reaction energy: -0.12 ± 0.02 eV

Reactant: CC1=[PH]2OC12C
Product: CC1=[O+][P-]C1C
Reaction energy: 1.30 ± 0.02 eV

Reactant: CC1=[PH]2OC12C
Product: CC#CC.O=P
Reaction energy: 1.39 ± 0.02 eV

Reactant: CCO.CSC1=CC1
Product: CCOC1(SC)CC1
Reaction energy: -1.76 ± 0.02 eV

Reactant: CCO.CSC1=CC1
Product: CCO[C@@H]1C[C@H]1SC
Reaction energy: -1.63 ± 0.02 eV

Reactant: C/N=C1/C=CO1.O=CCC(F)=S
Product: C/N=C1/C=CO1.O/C=C\C(F)=S
Reaction energy: -0.31 ± 0.04 eV